Isomers, calculated energies in kJ/mol (gas phase, no zero-point energy; best shapes found; from a machine-learned potential, ±3 kJ/mol)

| isomer | energy |
|---|---|
| C/C=C(/F)[C@H]1O[SiH2]OC[C@H]1C | 0 |
| C/C=C(/F)C(=O)C(C)CO[SiH3] | 159 |
| C/C=C(F)\C(O)=C(/C)CO[SiH3] | 197 |
| C=C/C(F)=C(\O)C(C)CO[SiH3] | 200 |
| C[C@H](CO[SiH3])C1=C(F)[C@H](C)O1 | 277 |